Computed reactions and their energies (gas phase, no zero-point energy; reactants and products apart)

**N#CO[C@]1(Cl)[SiH2][C@H]1Br**
- O=C=N[SiH2]/C(Cl)=C/Br: energy change -82.1 ± 0.6 kcal/mol
- ClC1=C(Br)[SiH2]1.N=C=O: energy change -16.9 ± 0.6 kcal/mol  (loss of isocyanic acid)
- N#CO/C(Cl)=C/[SiH2]Br: energy change -51.2 ± 0.6 kcal/mol
- N#CO/C(=C/Br)[SiH2]Cl: energy change -50.9 ± 0.6 kcal/mol


**C=C(N=S)/C(S)=C\N**
- C=C(N[S-])C(=S)C=[NH2+]: energy change -11.9 ± 2.1 kcal/mol  ([1,4] hydrogen shift)
- C/C(N=S)=C(/S)C=N: energy change -10.7 ± 2.1 kcal/mol  ([1,5] hydrogen shift)
- C=C(N=S)C(=S)CN: energy change +2.4 ± 2.1 kcal/mol  ([1,3] hydrogen shift)


**C=C=C/C=N/C.CC(=C=S)CN**
- C=C=CC(NC)C(=S)C(=C)CN: energy change -15.6 ± 0.8 kcal/mol  (addition)


**C=CCN1C=CC=CC1**
- C=CC.c1ccncc1: energy change -16.3 ± 0.6 kcal/mol  (loss of propene)
- C=CCC1C=CCN=C1: energy change -4.8 ± 0.6 kcal/mol  ([3,3] sigmatropic shift)
- C1=C[C@H]2[C@H]3C[C@@H]1CN2C3: energy change -3.4 ± 0.6 kcal/mol
- C1=C[C@H]2C[C@@H]3CN2C[C@H]13: energy change -0.2 ± 0.6 kcal/mol
- C=C[CH-][N+]1=CC=CCC1: energy change +15.5 ± 0.6 kcal/mol  ([1,4] hydrogen shift)
- C=C/C=C\C=N\CC=C: energy change +10.5 ± 0.6 kcal/mol  (ring opening)
- C=C1CN2CCC=CC12: energy change +9.0 ± 0.6 kcal/mol


**CC[C@]1(C)CON[C@H]1N=S**
- C/C=C(\C)CON/C=N/S: energy change -4.3 ± 2.1 kcal/mol
- C=C(CC)CON/C=N/S: energy change -2.1 ± 2.1 kcal/mol
- CCC1(C)CO[NH2+]/C1=N/[S-]: energy change +13.2 ± 2.1 kcal/mol  ([1,2] hydrogen shift)


**CC(=O)CC(N)BO**
- C=C(C)O.N=CBO: energy change +31.4 ± 0.6 kcal/mol
- C[C@]1(O)C[C@H](BO)N1: energy change +15.5 ± 0.6 kcal/mol
- C[C@]1(O)C[C@@H](BO)N1: energy change +13.8 ± 0.6 kcal/mol
- C/C(O)=C\C(N)BO: energy change +10.7 ± 0.6 kcal/mol  ([1,3] hydrogen shift)
- C=C(O)CC(N)BO: energy change +12.9 ± 0.6 kcal/mol  ([1,3] hydrogen shift)